Addition, calculated barrier and reaction energy (gas phase, electronic energies; relative to separate molecules; closed-shell steps only; machine-learned potential)

(barrier, reaction energy; kcal/mol)
- CC(=S)C(N)=S.CC(S)=C(O)O → C=C(SC(O)(O)C(C)S)C(N)=S: 24.6 ± 0.9, -13.5 ± 0.9
- C/C=C(\O)N=S.CNCS → CN[C@H](S)[C@@H](C)/C(O)=N\S: 24.7 ± 2.1, -37.2 ± 2.1
- CN1NC1CO.O=C(F)ON1ON1F → CN1[C@H](CO)N1[C@](O)(F)ON1ON1F: 29.3 ± 1.0, -5.3 ± 1.0
- NC(C=O)CO.O=C(Br)CP → O=C[C@H](CO)N[C@@](O)(Br)CP: 30.3 ± 0.8, -3.7 ± 0.8
- C/C=C(/C)SN.CNC#CF → C=C(SN)C(C)/C(=C/F)NC: 30.7 ± 0.8, -58.5 ± 0.8
- NC(C=O)CO.O=C(Br)CP → N[C@H](CO)[C@H](O)O/C(Br)=C\P: 35.9 ± 0.8, 8.4 ± 0.8
- N=c1ccsn1F.O[C@H]1N[C@H]1OP → N=C1C[C@@H](PO[C@@H]2N[C@@H]2O)SN1F: 36.9 ± 0.9, -21.4 ± 0.9
- C=C(CO)NC.N=NC1CC1=S → C/N=C(/CO)CNNC1CC1=S: 38.4 ± 0.9, -14.6 ± 0.9
- CC/C(Cl)=C/F.FC1N=CCO1 → CC[C@H](Cl)[C@@H](F)[C@H]1COC(F)=N1: 45.7 ± 0.8, -30.4 ± 0.8
- BrCC1CP1.C#CCSC#N → C=C(CSC#N)P1CC1CBr: 47.8 ± 0.8, -43.9 ± 0.8
- CB(CO)NO.CC(P)C#N → CB(CO)NOC(=N)C(C)P: 52.6 ± 0.8, -9.7 ± 0.8
- CB(CO)NO.CC(P)C#N → CB(COC(=N)C(C)P)NO: 53.7 ± 0.8, -13.1 ± 0.8
- C=C=CC(N)O.NC(F)OC=O → C#C[C@H](OCO[C@@H](N)F)[C@H](N)O: 53.8 ± 0.8, 7.6 ± 0.8
- CC#CNO.CC1(N)CCS1 → C[C@H]([C]NO)[C@@H]1CS[C@@]1(C)N: 56.7 ± 0.8, -20.6 ± 0.8
- CC(C)(F)C#N.CNC(N)=S → CN(C(=N)C(C)(C)F)C(N)=S: 58.0 ± 0.8, -5.2 ± 0.8